Calculated reactions, lowest barriers found (gas phase, no zero-point energy; products apart; ±0.5 kcal/mol)

**C=CC(=C)C(O)S**
* C=CC(=C)C=S.O, reaction energy 9.7 kcal/mol, barrier 43.1 kcal/mol  (loss of water)
* C=CC(=C)C=O.S, reaction energy 9.1 kcal/mol, barrier 44.3 kcal/mol  (loss of hydrogen sulfide)
* OC(S)C1=CCC1, reaction energy 8.5 kcal/mol, barrier 46.0 kcal/mol  (ring closure (ring of 4))
* C=C=CC.O=CS, reaction energy 22.2 kcal/mol, barrier 56.1 kcal/mol
* C=C1CCOC1S, reaction energy -7.4 kcal/mol, barrier 74.6 kcal/mol